Easiest reactions found, calculated (electronic energies, gas phase; products apart)

Start: C/[NH+]=P(/O)=C(/P)[S-]
1. C[NH2+]P(O)C(=P)[S-]; activation energy 33.0 ± 0.5 kcal/mol, ΔE +4.8 ± 0.5 kcal/mol
2. CNP(O)C(=P)S; activation energy 38.6 ± 0.6 kcal/mol, ΔE +1.6 ± 0.5 kcal/mol
3. CNP(O)C1PS1; activation energy 44.2 ± 2.1 kcal/mol, ΔE -13.3 ± 0.5 kcal/mol
4. CNP=O.PC=S; activation energy 56.3 ± 0.5 kcal/mol, ΔE +9.7 ± 0.5 kcal/mol